Easiest reactions found, calculated (gas phase, no zero-point energy; relative to separate molecules; closed-shell steps only; from a machine-learned potential)

# FC1OCC2=C1C[SiH2]N2

| product | reaction energy (kJ/mol) | barrier (kJ/mol) |
|---|---|---|
| N=C1COC=C1C[SiH2]F | -86 ± 3 | 169 ± 3 |
| FC12COC=C1C[SiH2]N2 | 8 ± 3 | 170 ± 3 |
| N=C1COC(F)/C1=C/[SiH3] | 135 ± 3 | 273 ± 3 |
| F[C@@H]1OCC2=N[SiH2]C[C@@H]21 | 1 ± 3 | 340 ± 3 |

---

# CC=C=CN=O.ClC1=CCSC1

| product | reaction energy (kJ/mol) | barrier (kJ/mol) |
|---|---|---|
| C/C=C1\C=NO[C@@]2(Cl)CSC[C@@H]12 | -276 ± 4 | 74 ± 4 |
| CC#C[C@@H](N=O)[C@@H]1CSC[C@H]1Cl | -96 ± 4 | 150 ± 4 |
| CC=C=C=NO[C@@H]1CSC[C@H]1Cl | -78 ± 4 | 176 ± 4 |

---

# CC1COCCCO1

| product | reaction energy (kJ/mol) | barrier (kJ/mol) |
|---|---|---|
| C=CCOCCCO | 48 ± 1 | 286 ± 1 |
| C=CCOCC(C)O | 44 ± 1 | 296 ± 1 |
| C=C(C)OCCCO | 15 ± 1 | 323 ± 1 |
| C=CCOC(C)CO | 39 ± 1 | 332 ± 1 |
| CCC1OCCCO1 | -26 ± 1 | 398 ± 2 |